Computed reactant, transition state and product (electronic energies, gas phase; ±2 kJ/mol)

CC[C@@H]1OC[C@@H](C)S1 → C/C=C/OCC(C)S

20
reactant, positions in Å
C 0.14 2.36 -2.03
C 0.87 1.86 -0.79
C 0.05 0.86 -0.01
O 0.76 0.46 1.13
C 0.13 -0.70 1.64
C 0.02 -1.72 0.51
C -1.05 -2.76 0.75
S -0.32 -0.68 -0.96
H 0.74 3.11 -2.55
H -0.81 2.82 -1.76
H -0.06 1.55 -2.72
H 1.11 2.68 -0.12
H 1.81 1.38 -1.07
H -0.91 1.30 0.29
H 0.74 -1.07 2.46
H -0.87 -0.46 2.01
H 0.99 -2.19 0.35
H -2.02 -2.28 0.87
H -1.12 -3.46 -0.08
H -0.83 -3.33 1.65

20
transition state, 267 kJ/mol above the reactant
C 0.16 2.95 -1.55
C 0.68 1.91 -0.59
C -0.21 1.25 0.27
O 0.26 0.52 1.23
C -0.37 -0.77 1.41
C 0.21 -1.72 0.36
C -0.41 -3.10 0.53
S -0.11 -1.05 -1.32
H 0.79 3.00 -2.43
H 0.15 3.94 -1.10
H -0.85 2.71 -1.88
H 1.70 1.98 -0.23
H 0.63 0.75 -1.13
H -1.27 1.19 0.05
H -0.13 -1.07 2.42
H -1.45 -0.67 1.28
H 1.28 -1.78 0.52
H -1.48 -3.06 0.35
H 0.03 -3.79 -0.18
H -0.24 -3.48 1.54

20
product, 82 kJ/mol relative to the reactant
C -0.02 3.49 -1.07
C 0.60 2.39 -0.26
C -0.08 1.32 0.15
O 0.50 0.35 0.91
C -0.24 -0.85 1.08
C 0.28 -1.97 0.20
C -0.45 -3.26 0.50
S 0.06 -1.60 -1.57
H 0.49 3.62 -2.02
H 0.03 4.44 -0.54
H -1.07 3.27 -1.28
H 1.65 2.46 0.00
H 0.74 -0.45 -1.58
H -1.13 1.18 -0.08
H -0.13 -1.14 2.12
H -1.30 -0.68 0.87
H 1.35 -2.09 0.38
H -1.52 -3.15 0.30
H -0.07 -4.08 -0.10
H -0.33 -3.52 1.55

Changing bonds at start, saddle and product (Å; atoms numbered as listed): C2–H13 1.09, 1.28, 3.14; C3–S8 1.85, 2.80, 3.40; S8–H13 2.96, 1.96, 1.34